Computed barriers and reaction energies (electronic energies, gas phase; reactants and products apart; from a machine-learned potential, ±0.02 eV)

reactant: CSC[C:1](O)([OH:2])[Br:3]
product: CSC[C:1](O)=[O:2].[BrH:3]
bonds: broken C1–Br3, O2–H4; formed Br3–H4
barrier: 0.90 eV
reaction energy: -0.09 eV

reactant: CSC[C:1](Br)([OH:2])[OH:3]
product: CSC[C:1](Br)=[O:2].[OH2:3]
bonds: broken C1–O3, O2–H4; formed O3–H4
barrier: 2.01 eV
reaction energy: +0.25 eV

reactant: CS[CH2:1][C:2](O)(O)[Br:3]
product: CS[CH:1]([CH:2](O)O)[Br:3]
bonds: broken C1–H4, C2–Br3; formed C1–Br3, C2–H4
barrier: 2.73 eV
reaction energy: +0.22 eV

* * *

reactant: C/C(C#[CH:1])=C/[NH2:2]
product: CC(=C=[CH2:1])C=[NH:2]
bonds: broken N2–H3; formed C1–H3
barrier: 1.90 eV
reaction energy: -0.05 eV

* * *

reactant: C#CCC[C:1]#[N:2].C[NH2:3]
product: C#CCC[C:1](=[NH:2])[NH:3]C
bonds: broken N3–H4; formed C1–N3, N2–H4
barrier: 2.16 eV
reaction energy: -0.62 eV

reactant: C[NH2:3].N#CCC[C:1]#[CH:2]
product: C[NH:3][C:1](CCC#N)=[CH2:2]
bonds: broken N3–H4; formed C1–N3, C2–H4
barrier: 2.85 eV
reaction energy: -1.72 eV

reactant: C(C[C:3]#[CH:4])[C:1]#[N:2].C[NH2:5]
product: C[NH:5][C:1]1=[N:2][CH:4]=[CH:3]CC1
bonds: broken N5–H6; formed C1–N5, N2–C4, C3–H6
barrier: 3.45 eV
reaction energy: -1.98 eV